Computed activation energies (gas phase, no zero-point energy; closed-shell steps only)

O=C(CCF)/N=C\c1ccco1

| product | barrier (kcal/mol) | kind |
|---|---|---|
| FCCC1=NC=C2OC=CC2O1 | 39 ± 1 | ring closure (ring of 6) |
| O=C=N/C=C1/OC=CC1CCF | 65 ± 2 | [1,5] shift of a group |

* * *

C=C(C)/C=N/C(=O)CC#CC

| product | barrier (kcal/mol) | kind |
|---|---|---|
| C=C=C(C)C(N=C=O)C(=C)C | 34 ± 1 | [3,3] sigmatropic shift |
| C=C(C)/C=N/C(O)=C\C#CC | 66 ± 1 | [1,3] hydrogen shift |
| C=C(C)/C=N/C1C=C=C(C)O1 | 75 ± 1 |  |

* * *

C=NC(=O)CC#N

| product | barrier (kcal/mol) | kind |
|---|---|---|
| C=C=NCN=C=O | 36 ± 1 | [3,3] sigmatropic shift |
| C=N.N#CC=C=O | 63 ± 1 |  |
| CN1C(=O)C1C#N | 74 ± 2 |  |
| C=C=NC(=O)N=C | 74 ± 1 | [1,3] shift of a group |
| O=C1CC2=NCN12 | 80 ± 1 |  |

* * *

O=C(CCCl)/N=C\c1ccco1

| product | barrier (kcal/mol) | kind |
|---|---|---|
| C=CC(=O)/N=C\c1ccco1.Cl | 59 ± 1 | loss of hydrogen chloride |
| O=C=N/C=C1/OC=CC1CCCl | 65 ± 1 | [1,5] shift of a group |

* * *

CC(=O)/N=C\CCO

| product | barrier (kcal/mol) | kind |
|---|---|---|
| C/C(O)=N/C=C\CO | 35 ± 1 | [1,5] hydrogen shift |
| C/C(O)=N/C=C/CO | 35 ± 1 | [1,5] hydrogen shift |
| C=CNC(C)=O.C=O | 44 ± 1 | loss of formaldehyde |
| C/C(O)=N/CCC=O | 51 ± 1 |  |
| C=C/N=C(/C)OCO | 66 ± 1 | [1,5] shift of a group |
| CC1=NCC(CO)O1 | 66 ± 1 |  |
| C.O=C=N/C=C/CO | 76 ± 1 | loss of methane |

* * *

CC(C)/C=N/C(=O)CC=O

| product | barrier (kcal/mol) | kind |
|---|---|---|
| C=COC(N=C=O)C(C)C | 34 ± 1 | [3,3] sigmatropic shift |
| C[C@H]1C[C@@H]1/N=C(\O)CC=O | 47 ± 1 |  |
| C=C=O.CC(C)CN=C=O | 51 ± 1 | loss of ketene |
| CC(C)C1NC(=O)C=CO1 | 53 ± 1 |  |
| CC(C)/C=N/C(=O)/C=C/O | 62 ± 1 | [1,3] hydrogen shift |

* * *

CC(=O)/N=C/Oc1ccccc1

| product | barrier (kcal/mol) | kind |
|---|---|---|
| C=C(O)/N=C/Oc1ccccc1 | 71 ± 1 | [1,3] hydrogen shift |

* * *

CC(=O)/C=N\C(C)=O

| product | barrier (kcal/mol) | kind |
|---|---|---|
| CC1=N[C@H]2O[C@@]2(C)O1 | 26 ± 1 |  |
| C=C1C=NC(C)(O)O1 | 49 ± 1 |  |
| C=C1N=CC(C)(O)O1 | 54 ± 1 |  |
| C=C(O)/N=C\C(C)=O | 69 ± 1 | [1,3] hydrogen shift |
| C=C(O)/C=N\C(C)=O | 70 ± 1 | [1,3] hydrogen shift |
| CC(=O)N=C=C(C)O | 72 ± 1 | [1,3] hydrogen shift |